Isomers by computed energy, kcal/mol (gas phase, electronic energies; best shapes found; from a machine-learned potential)

| isomer | energy |
|---|---|
| C/N=C1\OCC=C1Br | 0.0 |
| C/N=C1\COC=C1Br | 8.8 ± 0.6 |
| CN=C=C(Br)C(C)=O | 11.4 ± 0.6 |
| C/N=C/C(Br)=C\C=O | 11.5 ± 0.6 |
| CN=C=C(Br)CC=O | 22.9 ± 0.6 |
| CN=C=C=COCBr | 44.4 ± 0.6 |
| CN=C=C(Br)C1CO1 | 44.8 ± 0.6 |

| isomer | energy |
|---|---|
| N#C/C=N\C(=O)F | 0.0 |
| O=NC1=CN=C1F | 111.9 ± 2.1 |
| FC12N=CC1=NO2 | 111.9 ± 0.5 |
| FC1=NC2[C]N2O1 | 127.3 ± 0.5 |

| isomer | energy |
|---|---|
| CC1(C)OBCC1=O | 0.0 |
| CC1(C)OBC=C1O | 2.5 ± 0.6 |
| CC(C)OBC=C=O | 10.3 ± 0.6 |
| C=C(C)/C(O)=C\BO | 17.3 ± 0.6 |

| isomer | energy |
|---|---|
| C=C1CCC2(CO2)/C1=C\C | 0.0 |
| C=C=C(CC)C(C=C)C=O | 12.5 ± 0.4 |
| C=C1CC=C2COC12CC | 16.8 ± 0.4 |
| C=C=C(CC)C1(C=C)CO1 | 30.9 ± 0.4 |